Isomers by computed energy, kcal/mol (electronic energies, gas phase; best shapes found; ±0.6 kcal/mol)

C[C@@H]1NC(=O)[C@]1(C)N  0.0
C[C@@H]1N=C(N)[C@@]1(C)O  16.0
C=C1[C@H](C)N[C@@]1(N)O  25.5
C[C@@H]1N[C@@]2(N)O[C@@]12C  36.8

---

CC1(O)SC=NCC1=O  0.0
C=N/C(O)=C\SC(C)=O  12.4
CC(=O)SC1NCC1=O  12.4
CC(=O)SC(O)C1=NC1  35.0
CC(=O)S[C@@H]1N2C[C@]12O  43.5